Easiest reactions found, calculated (gas phase, electronic energies; products apart; from a machine-learned potential, ±0.3 kcal/mol)

Reactions of CC(=O)OC1C=C1

| product | barrier (kcal/mol) | reaction energy (kcal/mol) |
|---|---|---|
| C1=CC=1.CC(=O)O | 44.2 | 40.3 |
| C=C1O[C@@H]2C[C@@H]2O1 | 60.1 | -0.2 |
| CC1C=C1.O=C=O | 72.0 | -9.3 |
| C=C(O)OC1C=C1 | 73.6 | 25.1 |
| CC=O.O=C1C=C1 | 76.0 | 24.3 |
| C=C=O.OC1C=C1 | 76.3 | 39.7 |